Computed activation energies (electronic energies, gas phase; closed-shell steps only)

Reactions of C[C@H]1[C@H](OC(=O)F)S[Si@@H]1[SiH2]S

| product | barrier (kcal/mol) | kind |
|---|---|---|
| C[C@@H](C=S)[Si@@H](OC(=O)F)[SiH2]S | 31 ± 1 |  |
| C/C=C/OC(=O)F.S=[SiH][SiH2]S | 34 ± 1 | retro-[2+2] cycloaddition |
| C[C@@H](C=S)[Si@@H](S)[SiH2]OC(=O)F | 34 ± 1 |  |
| C[C@H]1[C@@H]2O[C@H](F)O[Si@H](S)[Si@H]1S2 | 46 ± 1 |  |

* * *

Reactions of C#CCCC(N)(CN)CN

| product | barrier (kcal/mol) | kind |
|---|---|---|
| C=C1CCC(CN)(CN)N1 | 76 ± 1 |  |
| C=C=CCC(N)(CN)CN | 82 ± 2 | [1,3] shift of a group |
| C#CCC.N=C(CN)CN | 100 ± 1 |  |
| C#CCCC(=N)CN.CN | 105 ± 1 | loss of methylamine |
| C#CC/C=C(\N)CN.CN | 105 ± 2 | loss of methylamine |